Easiest reactions found, calculated (gas phase, electronic energies; relative to the pair in contact; products in contact; from a machine-learned potential, ±3 kJ/mol)

From C=[N+]([O-])[O-].CC#CCCBr

| product | reaction energy (kJ/mol) | barrier (kJ/mol) |
|---|---|---|
| CC#CCCC[N+](=O)[O-].[Br-] | -194 | 67 |
| C=[N+]([O-])OCCC#CC.[Br-] | -74 | 71 |
| C=C=[C-]C.O=[N+]([O-])CCBr | 108 | 268 |

From CC(=O)Cc1ccc(N)cc1.[Cl-]

| product | reaction energy (kJ/mol) | barrier (kJ/mol) |
|---|---|---|
| C/C(O)=C\c1ccc(N)cc1.[Cl-] | 22 | 148 |